Calculated reactions and barriers (gas phase, electronic energies; products apart)

CB(N)[C@@:1]1([OH:2])/C(=[CH:4]\[C@@H](C)F)[NH:3]1 → CB(N)[C:1](C(=[NH:3])[CH2:4]C(C)F)=[O:2] (rearrangement): broken C1-N3, O2-H5; formed C4-H5; Ea = 117 ± 3 kJ/mol, energy change -128 ± 3 kJ/mol

* * *

CN[C:1]1([CH2:2]F)NN/C(=[CH:3]\F)[O:4]1 → CN/[C:1](NNC([CH2:3]F)=[O:4])=[CH:2]\F (rearrangement): broken C1-O4, C2-H5; formed C3-H5; Ea = 149 ± 3 kJ/mol, energy change -40 ± 3 kJ/mol

CN[C:1]1(CF)[NH:2][NH:3]/C(=[CH:4]\F)[O:5]1 → CN[C:1](CF)=[NH:2].F[CH:4]1C(=[O:5])[NH:3]1 (fragmentation): broken C1-O5, N2-N3; formed N3-C4; Ea = 164 ± 9 kJ/mol, energy change 17 ± 3 kJ/mol

C[NH:1][C:2]1(CF)NN/C(=C\F)[O:3]1 → C/[N:1]=[C:2](\CF)NN/C(=C\F)[OH:3] (rearrangement): broken N1-H4, C2-O3; formed O3-H4; Ea = 206 ± 3 kJ/mol, energy change 17 ± 3 kJ/mol

CN[C:1]1([CH2:2]F)O/C(=C/F)N[NH:3]1 → CN/[C:1](O/C(=C/F)N[NH2:3])=[CH:2]\F (rearrangement): broken C1-N3, C2-H4; formed N3-H4; Ea = 285 ± 3 kJ/mol, energy change 106 ± 3 kJ/mol

CNC1(CF)N[NH:1]/[C:2](=C\F)[O:3]1 → CNC(CF)(N[N:1]=[C:2]=CF)[OH:3] (rearrangement): broken N1-H4, C2-O3; formed O3-H4; Ea = 361 ± 3 kJ/mol, energy change 83 ± 3 kJ/mol

* * *

CC/[CH:1]=C(\[SiH3])[C@@H:2]1C[C@@H:3]1[CH3:4] → CC[CH2:1]/C([SiH3])=[CH:2]\C[CH:3]=[CH2:4] (rearrangement): broken C2-C3, C4-H5; formed C1-H5; Ea = 151 ± 3 kJ/mol, energy change -18 ± 3 kJ/mol

CC/[CH:1]=C(\[SiH3])[C@@H:2]1C[C@@H:3]1[CH3:4] → CC[CH2:1]/C([SiH3])=[CH:2]/C[CH:3]=[CH2:4] (rearrangement): broken C2-C3, C4-H5; formed C1-H5; Ea = 208 ± 3 kJ/mol, energy change -16 ± 3 kJ/mol

* * *

CC(=O)CC[S:1][CH2:2][NH2:3] → CC(=O)CC[SH:1].[CH2:2]=[NH:3] (fragmentation): broken S1-C2, N3-H4; formed S1-H4; Ea = 217 ± 2 kJ/mol, energy change 88 ± 2 kJ/mol

CC(=O)[CH2:1][CH2:2][S:3]CN → CC(=O)[CH:1]=[CH2:2].NC[SH:3] (fragmentation): broken C1-H4, C2-S3; formed S3-H4; Ea = 241 ± 2 kJ/mol, energy change 93 ± 2 kJ/mol

CC(=O)C[CH2:1][S:2]C[NH2:3] → CC(=O)C[CH2:1][NH2+:3]C[S-:2] ([1,3] shift of a group): broken C1-S2; formed C1-N3; Ea = 279 ± 2 kJ/mol, energy change 89 ± 2 kJ/mol

NCSCCC([CH3:1])=[O:2] → NCSCCC(=[CH2:1])[OH:2] ([1,3] hydrogen shift): broken C1-H3; formed O2-H3; Ea = 289 ± 2 kJ/mol, energy change 47 ± 2 kJ/mol

CC(=[O:1])[CH2:2]CSCN → C/C([OH:1])=[CH:2]/CSCN ([1,3] hydrogen shift): broken C2-H3; formed O1-H3; Ea = 302 ± 2 kJ/mol, energy change 43 ± 2 kJ/mol

* * *

CC(=O)O[C:1]12[CH2:2][N:3]1[O:4]2 → CC(=O)O[C:1]([N:3]=[CH2:2])=[O:4] (rearrangement): broken C1-C2, N3-O4; Ea = 40 ± 9 kJ/mol, energy change -338 ± 2 kJ/mol

* * *

CC[O:1][SiH2][OH:2] → CC[OH+:1][SiH2][O-:2] ([1,3] hydrogen shift): broken O2-H3; formed O1-H3; Ea = 216 ± 2 kJ/mol, energy change 198 ± 2 kJ/mol

CCO[SiH2:1][OH:2] → CCO[SiH:1]=[O:2].[H:3][H:4] (loss of hydrogen): broken Si1-H3, O2-H4; formed H3-H4; Ea = 255 ± 2 kJ/mol, energy change 173 ± 2 kJ/mol

O[SiH2][O:3][CH2:2][CH3:1] → O[SiH2][OH:3].[CH2:1]=[CH2:2] (loss of ethylene): broken C1-H4, C2-O3; formed O3-H4; Ea = 288 ± 2 kJ/mol, energy change 64 ± 1 kJ/mol

C[CH2:1][O:2][SiH2:3]O → C[CH:1]=[O:2].O[SiH3:3] (loss of acetaldehyde): broken C1-H4, O2-Si3; formed Si3-H4; Ea = 303 ± 1 kJ/mol, energy change 203 ± 1 kJ/mol

C[CH2:1][O:2][SiH2:3]O → C[CH3:1].O[SiH:3]=[O:2] (loss of ethane): broken C1-O2, Si3-H4; formed C1-H4; Ea = 345 ± 1 kJ/mol, energy change 77 ± 1 kJ/mol

C[CH2:1]O[SiH2:2]O → C[C@@H:1]1O[Si@H:2]1O.[H:3][H:4] (loss of hydrogen): broken C1-H3, Si2-H4; formed C1-Si2, H3-H4; Ea = 368 ± 2 kJ/mol, energy change 198 ± 1 kJ/mol

* * *

CC1CC([SH:1])=[N:2]O1 → CC1CC(=[S:1])[NH:2]O1 ([1,3] hydrogen shift): broken S1-H3; formed N2-H3; Ea = 152 ± 2 kJ/mol, energy change 0 ± 2 kJ/mol

CC1C[C:1]([SH:2])=[N:3]O1 → CC1C[C:1][N:3]([SH:2])O1 ([1,2] shift of a group): broken C1-S2; formed S2-N3; Ea = 329 ± 2 kJ/mol, energy change 216 ± 2 kJ/mol

CC1ON=[C:2]([SH:3])[CH2:1]1 → CC(ON=[C:2]=[S:3])[CH3:1] (rearrangement): broken C1-C2, S3-H4; formed C1-H4; Ea = 339 ± 2 kJ/mol, energy change 68 ± 2 kJ/mol

C[CH:1]1[CH2:2]C(S)=N[O:3]1 → C[CH2:1]/[CH:2]=C(/S)N=[O:3] (rearrangement): broken C1-O3, C2-H4; formed C1-H4; Ea = 346 ± 2 kJ/mol, energy change 104 ± 2 kJ/mol

C[CH:1]1[CH2:2][C:3](S)=N[O:4]1 → C/[CH:1]=[CH:2]/[CH:3](S)N=[O:4] (rearrangement): broken C1-O4, C2-H5; formed C3-H5; Ea = 360 ± 2 kJ/mol, energy change 126 ± 2 kJ/mol

* * *

CC(=O)/C(=C1\[CH2:2][S:3]1)[OH:1] → CC(=O)C(C(=[CH2:2])[SH:3])=[O:1] (rearrangement): broken O1-H4, C2-S3; formed S3-H4; Ea = 115 ± 9 kJ/mol, energy change -32 ± 2 kJ/mol